Calculated reactions (gas phase, electronic energies; relative to separate molecules; closed-shell steps only; from a machine-learned potential)

NC(=S)C1(Cl)CC=CN1
1. N=C(S)C1(Cl)CC=CN1; barrier 39.5 ± 0.6 kcal/mol  ([1,3] hydrogen shift)
2. N=CC1CC(Cl)=C(N)S1; barrier 51.6 ± 0.6 kcal/mol  ([3,3] sigmatropic shift)
3. N[C@@]1(S)[C@@H]2C=N[C@@]1(Cl)C2; barrier 54.9 ± 0.8 kcal/mol
4. C=C/C=[NH+]\C(Cl)=C(\N)[S-]; barrier 61.7 ± 2.1 kcal/mol  (ring opening)
5. N[C@@H]1S[C@H]2C=N[C@]1(Cl)C2; barrier 65.0 ± 0.6 kcal/mol
6. N[C@@H]1S[C@H]2C=C[C@]1(Cl)N2; barrier 66.8 ± 0.7 kcal/mol
7. C=C/C=[NH+]\C(Cl)=C(/N)[S-]; barrier 69.6 ± 2.1 kcal/mol  (ring opening)

O=C(CCS)C1COC1
1. C=C(O)C1COC1.C=S; barrier 43.6 ± 0.6 kcal/mol
2. C=CC(=O)CCS.C=O; barrier 46.5 ± 0.7 kcal/mol  (retro-[2+2] cycloaddition)
3. C=CC(=O)C1COC1.S; barrier 70.4 ± 0.7 kcal/mol  (loss of hydrogen sulfide)
4. OC(CCS)=C1COC1; barrier 70.5 ± 0.6 kcal/mol  ([1,3] hydrogen shift)
5. O/C(=C\CS)C1COC1; barrier 71.2 ± 0.6 kcal/mol  ([1,3] hydrogen shift)
6. C=O.SCCC1=CCO1; barrier 71.5 ± 0.7 kcal/mol  (loss of formaldehyde)
7. C=C(CO)C(=O)CCS; barrier 76.9 ± 0.7 kcal/mol
8. C=S.CC(=O)C1COC1; barrier 84.2 ± 0.6 kcal/mol

CC(C)(O)C1=CC(S)C1=N
1. CC(C)(O)[C@@H]1C(=N)[C@H]2S[C@H]21; barrier 61.7 ± 0.7 kcal/mol
2. CC(C)(O)/C(C=N)=C/C=S; barrier 66.2 ± 0.7 kcal/mol
3. CC(C)(O)/C(C#N)=C/CS; barrier 77.7 ± 0.7 kcal/mol
4. C.CC(=O)C1=CC(S)C1=N; barrier 89.1 ± 0.7 kcal/mol  (loss of methane)
5. CC(C)=O.N=C1C=CC1S; barrier 90.9 ± 0.7 kcal/mol  (loss of acetone)
6. CC(C)(O)C1=CC(S)=C1N; barrier 99.0 ± 0.7 kcal/mol  ([1,3] hydrogen shift)

N[C@@H]1O[C@H](O)[C@@]2(CO2)O1
1. N.O=COC1(C=O)CO1; barrier 29.4 ± 0.6 kcal/mol  (loss of ammonia)
2. N[C@H](O)O[C@@]1(C=O)CO1; barrier 52.5 ± 0.6 kcal/mol
3. N=COC1(C(O)O)CO1; barrier 59.9 ± 0.6 kcal/mol
4. N=CO[C@H](O)[C@]1(O)CO1; barrier 59.9 ± 0.6 kcal/mol
5. N[C@H]1OCC(=O)[C@@H](O)O1; barrier 63.1 ± 0.6 kcal/mol

CO/C(C[SiH3])=C(\C)O
1. COC(C[SiH3])C(C)=O; barrier 60.9 ± 0.6 kcal/mol  ([1,3] hydrogen shift)
2. C.COC(=C=O)C[SiH3]; barrier 92.2 ± 0.6 kcal/mol  (loss of methane)

NC[C@@]12C[C@@H]1NOCN2
1. C=N[C@]1(CN)C[C@@H]1NO; barrier 65.6 ± 0.7 kcal/mol
2. CC1=C(CN)NCON1; barrier 68.9 ± 0.7 kcal/mol
3. CC1NOCN=C1CN; barrier 84.4 ± 0.7 kcal/mol

C#COC#CC=O
1. O=CC1=C=[O+][C-]=C1; barrier 53.1 ± 2.0 kcal/mol  (ring closure (ring of 5))
2. C#COC=C=C=O; barrier 72.4 ± 0.3 kcal/mol  ([1,5] shift of a group)

ClC#CC1=CS1.ClC1C=CC=C1
1. ClC1=C=C=CS[C@@H]2C=C[C@H]1[C@H]2Cl; barrier 12.2 ± 0.8 kcal/mol
2. S=CC#C[C@@]1(Cl)[C@H]2[C@H](Cl)C=C[C@H]21; barrier 14.3 ± 0.9 kcal/mol
3. ClC1=C=C=CS[C@H]2[C@@H]1C=C[C@@H]2Cl; barrier 16.8 ± 2.2 kcal/mol
4. ClC#C[C@@H]1S[C@H]1[C@@H]1C=CC(Cl)=C1; barrier 19.2 ± 0.9 kcal/mol  (addition)

F[C@]1(ON=C=S)[C@@H]2O[C@@H]21
1. N#C[S-].O=C(F)C1C=[O+]1; barrier 19.3 ± 2.1 kcal/mol
2. O=C/C=C(/F)ON=C=S; barrier 24.4 ± 0.6 kcal/mol

CC(=O)C(C)(S)C=O
1. C[C@@]1(O)S[C@@]1(C)C=O; barrier 31.8 ± 0.6 kcal/mol
2. CC(=O)[C@@]1(C)S[C@@H]1O; barrier 33.8 ± 0.6 kcal/mol
3. CC(=O)C1(C)SC1=O.[H][H]; barrier 60.9 ± 0.6 kcal/mol  (loss of hydrogen)
4. C=C1O[C@@H](O)[C@]1(C)S; barrier 61.0 ± 0.6 kcal/mol
5. C.CC1(C=O)SC1=O; barrier 64.7 ± 0.6 kcal/mol  (loss of methane)
6. C=C(O)C(C)(S)C=O; barrier 69.3 ± 0.6 kcal/mol  ([1,3] hydrogen shift)
7. C=C(S)C=O.CC=O; barrier 70.6 ± 0.6 kcal/mol  (loss of acetaldehyde)

C/C(C=N)=C(\C)CO
1. C/C(=C/N)C1(C)CO1; barrier 30.4 ± 0.6 kcal/mol
2. CC(=C/N)/C(C)=C/O; barrier 31.0 ± 0.6 kcal/mol  ([1,5] hydrogen shift)
3. CC1=C(C)C(N)OC1; barrier 43.8 ± 0.6 kcal/mol
4. C/C=C(\C)C=N.C=O; barrier 69.1 ± 0.6 kcal/mol  (loss of formaldehyde)
5. C=C(C)C(C)(O)C=N; barrier 69.4 ± 0.6 kcal/mol  ([1,3] shift of a group)
6. C=C(C)/C(C)=C\NO; barrier 77.4 ± 2.1 kcal/mol  ([1,5] shift of a group)
7. C=C(C)C(C)=C=N.O; barrier 79.0 ± 0.6 kcal/mol  (loss of water)
8. C=C(CO)/C(C)=C/N; barrier 86.7 ± 0.6 kcal/mol  ([1,5] hydrogen shift)

C=C[C@@]1(C)C=N[C@H]1C
1. C=C/C(C)=C\N=C\C; barrier 28.9 ± 0.6 kcal/mol  (ring opening)
2. C=C/N=C\C(C)=C\C; barrier 52.6 ± 0.6 kcal/mol
3. C#N.C=C/C(C)=C\C; barrier 53.0 ± 2.1 kcal/mol  (retro-[2+2] cycloaddition)